Calculated reaction energies (gas phase, no zero-point energy; products apart; closed-shell steps only; ±0.6 kcal/mol)

COC(CO)CC1CCC1
- C=C(CC1CCC1)OC.O: ΔE = +6.4 kcal/mol  (loss of water)
- C=O.COCCC1CCC1: ΔE = +21.7 kcal/mol  (loss of formaldehyde)

CCC1CN(C#N)N=C1Br
- CCC1=C(Br)[N-][NH+](C#N)C1: ΔE = +54.2 kcal/mol  (hydrogen shift)
- CCC1CC2=NN2N=C1Br: ΔE = +50.7 kcal/mol
- CC/C(C)=C(Br)/N=N/C#N: ΔE = +16.6 kcal/mol

CC(C)CC(C#N)CO
- C=O.CC(C)CC=C=N: ΔE = +45.8 kcal/mol  (loss of formaldehyde)
- C=C(C#N)CC(C)C.O: ΔE = +10.7 kcal/mol  (loss of water)
- C=C(C)C.N=C=CCO: ΔE = +48.5 kcal/mol
- CC(C)CC1COC1=N: ΔE = +12.8 kcal/mol
- CC(C)CCC=O.[C-]#[NH+]: ΔE = +33.9 kcal/mol
- C[C@H]1CC(=N)[C@H](CO)C1: ΔE = -2.5 kcal/mol
- C=O.CC(C)CCC#N: ΔE = +18.5 kcal/mol  (loss of formaldehyde)

CN/C(=N\N)N(C)OC
- C/N=C(/NC)NN.C=O: ΔE = -16.5 kcal/mol  (loss of formaldehyde)